Isomers, calculated energies in kcal/mol (gas phase, electronic energies; best shapes found)

isomer,energy
N#Cc1cncs1,0.0
N#Cc1[c-][nH+]cs1,44.1 ± 0.5
N#CC#CNC=S,47.1 ± 0.5
N#CC1=C=NCS1,76.8 ± 2.1
N#CC1=[C-][NH2+][C]S1,108.9 ± 0.5
[CH]NC1=C(C#N)S1,114.1 ± 0.5

isomer,energy
C=C/C(C)=C/C(C)=C/N,0.0
C=C[C@@]1(C)C[C@]1(C)C=N,10.5 ± 0.6
C=C=C(C)CC(C)C=N,15.7 ± 0.6
C=C=C(C)C/C(C)=C/N,16.1 ± 0.6